Easiest reactions found, calculated (gas phase, no zero-point energy; products apart; closed-shell steps only; machine-learned potential)

From O=P(O)(O)OC1CCCO1
1. C1=COCC1.O=P(O)(O)O; energy change +19.3 ± 0.7 kcal/mol   activation energy 32.2 ± 0.7 kcal/mol
2. O=P([O-])(O)[OH+]C1CCCO1; energy change +26.9 ± 0.7 kcal/mol   activation energy 42.2 ± 0.7 kcal/mol
3. O=CCCCOP(=O)(O)O; energy change +1.1 ± 0.7 kcal/mol   activation energy 46.8 ± 0.7 kcal/mol


From NC(=O)[C@H]1CO[C@H](C(=O)OO)C1
1. N=C(O)[C@H]1CO[C@H](C(=O)OO)C1; energy change +12.7 ± 0.8 kcal/mol   activation energy 47.9 ± 0.8 kcal/mol
2. NC(=O)C(C=O)C/C=C(\O)OO; energy change +18.0 ± 0.8 kcal/mol   activation energy 77.1 ± 0.9 kcal/mol
3. C=C(CC(O)C(=O)OO)C(N)=O; energy change +6.2 ± 0.8 kcal/mol   activation energy 80.9 ± 0.8 kcal/mol
4. NC(=O)C1CO/C(=C(/O)OO)C1; energy change +25.7 ± 0.8 kcal/mol   activation energy 81.9 ± 0.8 kcal/mol
5. N=C=O.O=C(OO)C1CCCO1; energy change +16.9 ± 0.8 kcal/mol   activation energy 89.6 ± 0.8 kcal/mol


From CO[C@H]1CO[C@@H](P(C)(C)=O)C1
1. COC1COC(=P(C)(C)O)C1; energy change +41.2 ± 0.8 kcal/mol   activation energy 63.1 ± 0.8 kcal/mol


From O=[N+]([O-])O[C@H]1C[C@H](CO)CO1
1. O=CCC(CO)CO[N+](=O)[O-]; energy change +6.0 ± 0.8 kcal/mol   activation energy 48.7 ± 0.8 kcal/mol


From CS(=O)(=O)OC1CCCO1
1. C1=COCC1.CS(=O)(=O)O; energy change +22.6 ± 0.7 kcal/mol   activation energy 32.2 ± 0.7 kcal/mol
2. C=S(=O)(O)OC1CCCO1; energy change +46.5 ± 0.7 kcal/mol   activation energy 70.2 ± 0.7 kcal/mol
3. C=CCC(O)OS(C)(=O)=O; energy change +8.9 ± 0.7 kcal/mol   activation energy 86.1 ± 0.8 kcal/mol


From COP(=O)(OC)C1CCCO1
1. COP(O)(OC)=C1CCCO1; energy change +51.3 ± 0.8 kcal/mol   activation energy 68.8 ± 0.8 kcal/mol
2. COP1(O)(OC)C2CCOC21; energy change +63.0 ± 0.8 kcal/mol   activation energy 76.6 ± 0.8 kcal/mol
3. COP1(O)(OC)C2COC1C2; energy change +56.9 ± 0.9 kcal/mol   activation energy 78.2 ± 0.8 kcal/mol
4. COP12(OC)OCCCC1O2; energy change +30.3 ± 0.8 kcal/mol   activation energy 78.3 ± 0.8 kcal/mol
5. COP(=O)(/C=C\CCO)OC; energy change +9.1 ± 0.8 kcal/mol   activation energy 90.8 ± 0.8 kcal/mol


From [N-]=[N+]=NC(=O)[C@H]1C[C@H](Cl)CO1
1. N#N.O=C=N[C@H]1C[C@H](Cl)CO1; energy change -58.4 ± 0.8 kcal/mol   activation energy 26.1 ± 0.8 kcal/mol
2. O=C=C1CC(Cl)CO1.[N-]=[N+]=N; energy change +45.5 ± 0.8 kcal/mol   activation energy 69.9 ± 0.8 kcal/mol
3. Cl.[N-]=[N+]=NC1COC(=C=O)C1; energy change +45.2 ± 0.8 kcal/mol   activation energy 82.2 ± 0.9 kcal/mol
4. [O-]C1=N[N+]2=NC[C@@H](Cl)C[C@H]1O2; energy change +63.6 ± 0.8 kcal/mol   activation energy 96.7 ± 0.8 kcal/mol


From C#C[C@H]1CO[C@@H](C=[N+]=[N-])C1
1. C1=NN2C=C2[C@H]2CO[C@@H]1C2; energy change +24.6 ± 0.7 kcal/mol   activation energy 50.9 ± 2.1 kcal/mol
2. C#C[C@H]1CO[C@H]2C=NN[C@H]12; energy change +4.6 ± 0.7 kcal/mol   activation energy 71.3 ± 0.7 kcal/mol